Calculated reactions and barriers (gas phase, electronic energies; reactants and products apart; ±3 kJ/mol)

C[C:2](C=C=O)(C=[CH2:1])[N:3]=[NH:4] → C/[C:2](C=C=O)=C\[CH3:1].[N:3]#[N:4] (loss of nitrogen): broken C2-N3, N4-H5; formed C1-H5; ΔE = -246 kJ/mol, barrier 43 kJ/mol

C[C:2](C=C=O)(C=[CH2:1])[N:3]=[NH:4] → C/[C:2](C=C=O)=C/[CH3:1].[N:3]#[N:4] (loss of nitrogen): broken C2-N3, N4-H5; formed C1-H5; ΔE = -249 kJ/mol, barrier 49 kJ/mol

C=C[C:1](C)(C=[C:2]=O)[N:3]=[NH:4] → C=C/[C:1](C)=C\[CH:2]=O.[N:3]#[N:4] (loss of nitrogen): broken C1-N3, N4-H5; formed C2-H5; ΔE = -248 kJ/mol, barrier 68 kJ/mol

C=C[C:1](C=C=O)([CH3:2])[N:3]=[NH:4] → C=C[C:1](C=C=O)=[CH2:2].[H:5][H:6].[N:3]#[N:4] (fragmentation): broken C1-N3, C2-H5, N4-H6; formed H5-H6; ΔE = -93 kJ/mol, barrier 143 kJ/mol

CC(C=[CH2:1])(N=N)[CH:2]=[C:3]=O → CC1(N=N)C=[CH:1][C:3](=O)[CH2:2]1 (rearrangement): broken C1-H4; formed C1-C3, C2-H4; ΔE = -118 kJ/mol, barrier 246 kJ/mol

C[C:3](C=C=O)(N=[NH:4])[CH:2]=[CH2:1] → C/[C:3](C=C=O)=N/[NH2:4].[CH:1]#[CH:2] (loss of acetylene): broken C1-H5, C2-C3; formed N4-H5; ΔE = 110 kJ/mol, barrier 247 kJ/mol


CC(S)[CH2:4]N=[CH2:3].O=C(F)[C:1]1=[CH:2]ON1 → C[C@H](S)/[CH:4]=N/[CH2:3][C@H:2]1ON[C@@H:1]1C(=O)F (addition): broken C4-H5; formed C1-H5, C2-C3; ΔE = -119 kJ/mol, barrier 128 kJ/mol

C=NCC(S)[CH3:3].FC(C1=[CH:2]ON1)=[O:1] → C=NC[C@@H](S)[CH2:3][C@H:2]1ON/C1=C(\F)[OH:1] (addition): broken C3-H4; formed O1-H4, C2-C3; ΔE = 15 kJ/mol, barrier 273 kJ/mol